Calculated barriers (gas phase, no zero-point energy; relative to separate molecules; closed-shell steps only)

reaction, barrier (kJ/mol)
C=C/C=C/OC.CC(=O)NS(C)(=O)=O>>CO[C@@H]1C=CC[C@@](C)(NS(C)(=O)=O)O1  102 ± 4
C=C/C=C/OC.CC(=O)NS(C)(=O)=O>>C=CC(COC)OS(=C)(=O)NC(C)=O  297 ± 4
C=CC(=C)OC.CC(=O)NCC(N)=O>>C=C(CCOC(=C)NCC(N)=O)OC  224 ± 4
C=CCCC(N)=O.CNC>>CC(CCC(N)=O)N(C)C  199 ± 3
C=CCCC(N)=O.CNC>>CN(C)CCCCC(N)=O  208 ± 3
OCC#CC1=NCCO1>>C(=C1CO1)=C1NCCO1  204 ± 3
OCC#CC1=NCCO1>>OC=C=C=C1NCCO1  242 ± 3
OCC#CC1=NCCO1>>O=C(C#CCO)N1CC1  252 ± 3
OCC#CC1=NCCO1>>C/C=N\C(=O)C#CCO  286 ± 3
OCC#CC1=NCCO1>>OC=C=C=C=NCCO  321 ± 3
OCC#CC1=NCCO1>>C(/C1=NCCO1)=C1/CO1  339 ± 3
OCC#CC1=NCCO1>>C=N[C-](C#CCO)[O+]=C  346 ± 9
OCC#CC1=NCCO1>>C#CC1=NCCO1.C=O  361 ± 3
CC(=O)NCO.N>>CC(N)(O)NCO  174 ± 2
CC(=O)NCO.N>>CC(N)=O.NCO  199 ± 2
NC(=O)CCC(=O)O.c1c[nH]cn1>>NC(O)(CCC(=O)O)n1ccnc1  181 ± 4
NC(=O)CCC(=O)O.c1c[nH]cn1>>N.O=C(O)CCC(=O)n1ccnc1  204 ± 4
NC(=O)CCC(=O)O.c1c[nH]cn1>>NC(=O)C/C=C(/O)OC1CN=CN1  218 ± 4
NC(=O)CCC(=O)O.c1c[nH]cn1>>N=C(CCC(=O)O)OC1CNC=N1  225 ± 4
OCCOC1C/C(=N\O)N1>>O/N=C1\C=CN1.OCCO  298 ± 3
OCCOC1C/C(=N\O)N1>>CC([NH+]=C=N[O-])OCCO  316 ± 3
OCCOC1C/C(=N\O)N1>>C=COC1C/C(=N\O)N1.O  317 ± 3
C=C(S)CO.O=c1o[nH]cc1O>>OCC(=S)CC1(O)ONC=C1O  96 ± 4
C=C(S)CO.O=c1o[nH]cc1O>>O=C1ON[C@@H](CC(=S)CO)[C@@H]1O  116 ± 4
C=C(S)CO.O=c1o[nH]cc1O>>O=C1ON[C@@H](C/C(S)=C/O)[C@@H]1O  136 ± 9
C=C(S)CO.O=c1o[nH]cc1O>>O=C1ON[C@@H](C[C@@H](S)CO)C1=O  138 ± 4
C=C(S)CO.O=c1o[nH]cc1O>>O=C1ON[C@@H](C[C@H](S)CO)C1=O  148 ± 4
C=C(S)CO.O=c1o[nH]cc1O>>C=C(CO)SC1(O)CNOC1=O  161 ± 4
CC(=O)NCC(N)=O.NN>>CC(=O)NCC(N)(O)NN  148 ± 3
CC(=O)NCC(N)=O.NN>>CC(O)(NN)NCC(N)=O  160 ± 3
C#C[C@@H](NC)[C@@H](C)O>>C=C=CNC.CC=O  203 ± 2
C#C[C@@H](NC)[C@@H](C)O>>C=C=CC(C)O.C=N  208 ± 2
C#C[C@@H](NC)[C@@H](C)O>>C=C1O[C@H](C)[C@@H]1NC  330 ± 2
C#C[C@@H](NC)[C@@H](C)O>>CC1OC[C-]2C1[NH+]2C  343 ± 3
C#C[C@@H](NC)[C@@H](C)O>>C#CCNC.CC=O  372 ± 2
C=C1CC(C)(O)CN1>>C=C(C)NCC(C)=O  195 ± 2
C=C1CC(C)(O)CN1>>CC1=NCC(C)(O)C1  275 ± 2
C=C1CC(C)(O)CN1>>C=C(O)CNC(=C)C  288 ± 2
C=C1CC(C)(O)CN1>>C=C1CNC(=C)C1.O  297 ± 2
C=C1CC(C)(O)CN1>>C=C1CC(C)=CN1.O  302 ± 2
C=C1CC(C)(O)CN1>>C=C1[CH-]C(C)(O)C[NH2+]1  332 ± 2
C=C1CC(C)(O)CN1>>C=C(CC(C)=O)NC  370 ± 2
C=C1CC(C)(O)CN1>>C.C=C1CC(=O)CN1  372 ± 3
COCC1NCC=C1NO>>COCC1[NH2+]C=C[C-]1NO  322 ± 3